Easiest reactions found, calculated (gas phase, no zero-point energy; reactants and products apart; closed-shell steps only)

Start: C=N/C(C)=C\O.CC(C)(N)N
  C/C(CO)=N\CNC(C)(C)N   energy change -52 ± 3 kJ/mol, barrier 200 ± 3 kJ/mol  (addition)
  C/N=C(\C)C(C)O.CC(=N)N   energy change -51 ± 3 kJ/mol, barrier 312 ± 3 kJ/mol

---

Start: CC#CCN=N.CO/C=C(/C)S
  CC#CCN([NH-])C(OC)C(C)=[SH+]   energy change 75 ± 4 kJ/mol, barrier 83 ± 4 kJ/mol  (addition)

---

Start: C=C(Cl)C(C)=O.NCCCCP
  C=C(Cl)C(C)(O)NCCCCP   energy change -40 ± 4 kJ/mol, barrier 140 ± 4 kJ/mol  (addition)
  C=C(Cl)C(C)(O)PCCCCN   energy change -43 ± 4 kJ/mol, barrier 194 ± 4 kJ/mol  (addition)
  C=C(Cl)C(C)OPCCCCN   energy change -78 ± 4 kJ/mol, barrier 262 ± 4 kJ/mol  (addition)
  CC(=O)[C@@](C)(Cl)[C@@H](CN)CCP   energy change -109 ± 4 kJ/mol, barrier 390 ± 4 kJ/mol  (addition)

---

Start: C[C@@](P)(CBr)[Si@@](C)(N)CCl
  CC[Si@](N)(Cl)[C@](C)(P)CBr   energy change -131 ± 3 kJ/mol, barrier 249 ± 3 kJ/mol
  C=C(C)[Si](C)(N)CCl.PBr   energy change 39 ± 3 kJ/mol, barrier 252 ± 3 kJ/mol
  C[C@@](P)(CBr)C[Si@@](C)(N)Cl   energy change -142 ± 3 kJ/mol, barrier 258 ± 3 kJ/mol
  CC(=P)CBr.C[SiH](N)CCl   energy change 122 ± 3 kJ/mol, barrier 283 ± 3 kJ/mol
  CCl.C[Si](=N)C(C)(P)CBr   energy change 213 ± 3 kJ/mol, barrier 355 ± 3 kJ/mol  (loss of chloromethane)
  CC(P)CBr.C[Si](=N)CCl   energy change 214 ± 3 kJ/mol, barrier 355 ± 3 kJ/mol
  C=[Si](N)CCl.CC(P)CBr   energy change 222 ± 3 kJ/mol, barrier 387 ± 3 kJ/mol

---

Start: CC(=S)N(N)S.CN1C=NCC1
  C=C(SC1NCCN1C)N(N)S   energy change 41 ± 4 kJ/mol, barrier 77 ± 4 kJ/mol  (addition)

---

Start: CSC1=CC=CC(=O)C1N
  CSC1C=CC=C([O-])C1=[NH2+]   energy change 51 ± 3 kJ/mol, barrier 133 ± 3 kJ/mol  ([1,2] hydrogen shift)
  CSC1=C(N)C(=O)CC=C1   energy change -42 ± 3 kJ/mol, barrier 145 ± 3 kJ/mol  ([1,5] hydrogen shift)
  CSC(/C=C\C=C=O)=C\N   energy change 82 ± 3 kJ/mol, barrier 150 ± 3 kJ/mol  (ring opening)
  CSC1=CC(=O)C(N)C=C1   energy change -7 ± 3 kJ/mol, barrier 244 ± 9 kJ/mol  ([1,5] shift of a group)
  N[C@@H]1C(=O)CC=C[C@]12CS2   energy change 2 ± 3 kJ/mol, barrier 275 ± 3 kJ/mol